Calculated relative energies of isomers, kcal/mol (gas phase, no zero-point energy; best shapes found; ±0.5 kcal/mol)

CC(N)CC(=N)Cl < CC(C)/C(Cl)=N/N < C=C(NN)C(C)Cl < C[C@H]1C[C@]1(Cl)NN
0.0, 14.3, 27.1, 36.2